Computed reactant, transition state and product (gas phase, no zero-point energy; ±0.03 eV)

CCC(=O)O/C(CC)=C(/C)Br → CC=C=O.CCC(=O)C(C)Br

Start (Å)
C 2.16 2.50 1.23
C 1.31 1.35 0.71
C 0.16 1.05 1.64
O -0.05 1.61 2.67
O -0.70 0.06 1.25
C -0.53 -0.59 0.04
C -1.38 -0.02 -1.06
C -2.84 -0.44 -0.91
C 0.22 -1.69 -0.04
C 0.42 -2.55 -1.25
Br 1.17 -2.28 1.49
H 1.57 3.40 1.33
H 2.98 2.69 0.54
H 2.57 2.26 2.20
H 0.91 1.57 -0.28
H 1.90 0.44 0.60
H -1.30 1.07 -1.01
H -0.99 -0.32 -2.03
H -2.94 -1.52 -1.02
H -3.22 -0.16 0.07
H -3.45 0.04 -1.67
H -0.18 -2.20 -2.08
H 0.13 -3.58 -1.03
H 1.47 -2.56 -1.54

Saddle point (Å), 2.49 eV above the start
C 2.27 1.81 1.34
C 0.81 1.48 1.02
C 0.03 1.23 2.13
O -0.47 1.17 3.16
O -1.34 -0.28 1.06
C -0.82 -0.70 0.00
C -1.56 -0.55 -1.32
C -3.05 -0.32 -1.12
C 0.55 -1.09 -0.04
C 1.23 -1.66 -1.24
Br 1.24 -1.75 1.63
H 2.39 2.81 1.74
H 2.85 1.73 0.42
H 2.67 1.09 2.04
H 0.29 2.17 0.36
H 0.80 0.36 0.35
H -1.11 0.29 -1.86
H -1.38 -1.43 -1.93
H -3.50 -1.17 -0.61
H -3.23 0.56 -0.51
H -3.54 -0.19 -2.08
H 0.91 -1.13 -2.14
H 1.02 -2.72 -1.38
H 2.31 -1.54 -1.16

Product (Å), 0.86 eV from the start
C 1.75 2.12 1.12
C 0.24 2.07 1.14
C -0.44 1.50 2.11
O -1.04 1.00 2.97
O -1.30 -1.42 0.90
C -0.61 -1.02 -0.01
C -1.20 -0.32 -1.22
C -2.61 0.19 -0.97
C 0.90 -1.24 -0.07
C 1.25 -2.35 -1.06
Br 1.60 -1.67 1.68
H 2.11 3.13 1.32
H 2.14 1.82 0.15
H 2.17 1.46 1.87
H -0.35 2.59 0.40
H 1.38 -0.31 -0.35
H -0.53 0.49 -1.51
H -1.19 -1.03 -2.05
H -3.26 -0.63 -0.67
H -2.61 0.92 -0.16
H -3.01 0.66 -1.86
H 0.92 -2.08 -2.06
H 0.77 -3.28 -0.76
H 2.33 -2.50 -1.08

Changing bonds at start, saddle and product (Å; atoms numbered as listed): C2–H16 1.09, 1.31, 3.03; C3–O5 1.37, 2.30, 3.28; C9–H16 2.79, 1.52, 1.09